Calculated relative energies of isomers, kcal/mol (gas phase, no zero-point energy; best shapes found; ±0.6 kcal/mol)

CN(C)/C=C/CCN  0.0
C/C(=C/N(C)C)CN  3.0
CN(C)[C@H]1C[C@@H]1CN  9.1
C[NH+](C)C1C[C-]1CN  73.5
CN(C)C1C[C-]1C[NH3+]  82.3

COC=C=CC#N  0.0
N=CC=C=C1CO1  30.2
COC#CC=C=N  31.4
COC#CC1C=N1  50.3